Loss of water, calculated barrier and reaction energy (gas phase, electronic energies; products apart; closed-shell steps only; machine-learned potential)

(barrier, reaction energy; eV)
C/C(O)=C(\S)N(N)O>>CC(=O)/C(S)=N/N.O  0.46 ± 0.03  -1.72 ± 0.02
CCC[SiH2]C(=C=N)CO>>C=C(C#N)[SiH2]CCC.O  1.94 ± 0.03  -0.46 ± 0.03
CC[C@@](C)(O)O[C@H](C)F>>C=C(CC)OC(C)F.O  2.96 ± 0.03  0.85 ± 0.03
C=C=C1CCCC(O)O1>>C=C=C1CCC=CO1.O  3.05 ± 0.02  0.76 ± 0.02
CCOC(C)(O)C=N>>CCOC(C)=C=N.O  3.51 ± 0.02  1.41 ± 0.02
CC[C@@](C)(O)[C@@H](C)OCN>>C=C(CC)C(C)OCN.O  3.15 ± 0.03  0.77 ± 0.03
CNC(C#N)C(N)(O)O>>CNC(C#N)C(N)=O.O  1.69 ± 0.03  0.06 ± 0.03
C[C@@]12O[C@]1(F)CC[C@H]2O>>C[C@]12C=CC[C@@]1(F)O2.O  3.10 ± 0.03  0.65 ± 0.03
CN=C=CC(=O)/C=C/N(C)O>>C=N/C=C/C(=O)C=C=NC.O  2.73 ± 0.03  -0.85 ± 0.03
CC(O)(CCS)ON>>C=C(CCS)ON.O  3.50 ± 0.02  0.86 ± 0.02
CC(O)(CCS)ON>>C/C(=C\CS)ON.O  3.37 ± 0.02  0.89 ± 0.02
C[C@@H]1C[C@@](O)([C@H](C)F)C1=N>>C[C@H](F)C1=C[C@@H](C)C1=N.O  3.33 ± 0.03  0.75 ± 0.03
CN(O)Br>>C=NBr.O  2.66 ± 0.01  -0.96 ± 0.01
C=CN(C)C(O)(O)COC>>C=CN(C)C(=O)COC.O  1.72 ± 0.03  -0.04 ± 0.03
C=CN(O)C(C)(C=O)CC>>C=C=NC(C)(C=O)CC.O  2.89 ± 0.03  -0.84 ± 0.03